Lowest calculated barriers found (gas phase, electronic energies; products apart; closed-shell steps only; from a machine-learned potential, ±0.8 kcal/mol)

Reactions of C#CC[C@@H]1CC[C@@H](Cl)CC1

| product | barrier (kcal/mol) | reaction energy (kcal/mol) | kind |
|---|---|---|---|
| C#CCC1CC=CCC1.Cl | 61.7 | 20.3 | loss of hydrogen chloride |
| C=C=C.ClC1CC=CCC1 | 62.5 | 24.7 |  |

Reactions of C#C[C@@H]1CC[C@H](OC(F)(F)F)CC1

| product | barrier (kcal/mol) | reaction energy (kcal/mol) | kind |
|---|---|---|---|
| C#CC1CC=CCC1.OC(F)(F)F | 59.9 | 17.0 |  |
| C#C.FC(F)(F)OC1CC=CCC1 | 108.0 | 28.0 | loss of acetylene |
| C#CC1CCC(=O)CC1.FC(F)F | 137.7 | 14.1 |  |

Reactions of CSC1CCCCC1

| product | barrier (kcal/mol) | reaction energy (kcal/mol) | kind |
|---|---|---|---|
| C1=CCCCC1.CS | 69.8 | 23.4 | loss of methanethiol |

Reactions of CP(C)[C@@H]1CC[C@H](CN)CC1

| product | barrier (kcal/mol) | reaction energy (kcal/mol) | kind |
|---|---|---|---|
| C=C1CCC(P(C)C)CC1.N | 80.4 | 12.2 | loss of ammonia |